Calculated reactions, lowest barriers found (gas phase, no zero-point energy; reactants and products apart; from a machine-learned potential, ±0.5 kcal/mol)

product, barrier, reaction energy (kcal/mol)

CNCC(=S)Cl
C=C(S)Cl.C=N	46.4	+23.7
CN1CC1(S)Cl	46.6	+17.2
CNC=C=S.Cl	50.1	+24.8  (loss of hydrogen chloride)
CN/C=C(/S)Cl	57.9	-0.8  ([1,3] hydrogen shift)


C=NNSC.CPOCF
CSNNCP(C)OCF	33.7	-19.1  (addition)


C[C@]12C[C@H]1NC=N2
CC1=NC=NCC1	52.2	-11.8
C=C/C(C)=N\C=N	53.3	+4.0
CC1=NCN=CC1	53.4	-9.8
CC1=NC=NC1C	57.4	-17.3


CC(=C=O)C1=NC1=O
CC#CC(=O)N=C=O	44.6	-24.8
C=C(C=O)C1=NC1=O	76.9	+7.0  ([1,3] hydrogen shift)


CCCOC/N=C/F
C=NCF.CCC=O	50.6	+11.1


O=C(Br)O/N=c1/cc[nH]o1
O=C(Br)ON=C=C/C=[NH+]\[O-]	33.8	+30.7  (ring opening)
N=C1C/C(=N/OC(=O)Br)O1	64.5	-22.4
O=C(Br)ONc1ccno1	96.5	-9.8  ([1,5] hydrogen shift)